Partners for CCC1=CCC1: lowest calculated barriers found (electronic energies, gas phase; relative to separate molecules; machine-learned potential, ±0.02 eV)

| partner | products | barrier (eV) | reaction energy (eV) |
|---|---|---|---|
| hydroxyborane | CC[C@H]1CC[C@@H]1BO | 0.47 | -1.51 |
| dimethylamine | CCC1(N(C)C)CCC1 | 2.01 | -0.98 |
| formic acid | CCC1(OC=O)CCC1 | 1.29 | -0.92 |
| methylborane | B[C@H]1CC[C@]1(C)CC | 0.55 | -1.08 |
| furan | CC[C@]12CC[C@H]1[C@H]1C=C[C@@H]2O1 | 1.05 | -0.61 |
| methyl vinyl ether | CCC1=CCC1CCOC | 1.56 | -0.92 |